Partners for CC(C)C1=CC(=O)OC1=O: lowest computed barriers found (gas phase, electronic energies; relative to separate molecules; ±0.04 eV)

- methylborane → CBOC1OC(=O)C=C1C(C)C (barrier 0.20 eV, reaction energy -1.95 eV)
- methylamine → CNC1(O)OC(=O)C=C1C(C)C (barrier 1.30 eV, reaction energy -0.24 eV)
- phosphaethene → CC(C)C1=CC(=O)OPCC1=O (barrier 1.40 eV, reaction energy -0.93 eV)
- boron trifluoride → CC(C)/C(=C/C(=O)OB(F)F)C(=O)F (barrier 1.28 eV, reaction energy +0.53 eV)
- hydrogen fluoride → CC(C)C1=CC(O)(F)OC1=O (barrier 1.62 eV, reaction energy -0.07 eV)
- hydroxyborane → CC(C)C1=CC(=O)OC1OBO (barrier 0.86 eV, reaction energy -1.78 eV)
- 1-methoxybutadiene → CO[C@@H]1C=CC[C@@H]2C(=O)OC(=O)[C@@]21C(C)C (barrier 0.76 eV, reaction energy -1.37 eV)
- methanethiol → CSC(=O)/C(=C\C(=O)O)C(C)C (barrier 1.66 eV, reaction energy -0.27 eV)
- hydroxylamine → CC(C)C1=CC(O)(NO)OC1=O (barrier 1.37 eV, reaction energy -0.28 eV)